Computed reactions and their energies (electronic energies, gas phase; relative to separate molecules)

C([CH3:1])=[O:2].CO[CH:4]=[CH2:3]>>CO[CH:4]([O:2]C=[CH2:1])[CH3:3]
broken C1-H5; formed O2-C4, H5-C3
ΔE -10.7 ± 0.3 kcal/mol

CO[CH:3]=[CH2:2].C[CH:1]=O>>CO[CH2:3][CH2:2][C:1](C)=O
broken C1-H4; formed C1-C2, H4-C3
ΔE -26.0 ± 0.3 kcal/mol

C([CH3:1])=[O:2].CO[CH:4]=[CH2:3]>>CO[CH2:4][CH2:3][O:2]C=[CH2:1]
broken C1-H5; formed O2-C3, H5-C4
ΔE 0.0 ± 0.3 kcal/mol

CO[CH:3]=[CH2:2].C[CH:1]=O>>CO[CH:3]([C:1](C)=O)[CH3:2]
broken C1-H4; formed C1-C3, H4-C2
ΔE -27.0 ± 0.3 kcal/mol

C(=[CH2:3])[O:4][CH3:5].C[CH:1]=[O:2]>>C[CH:1]([O:2][CH3:5])[CH2:3]C=[O:4]
broken O4-C5; formed C1-C3, O2-C5
ΔE -21.1 ± 0.3 kcal/mol

COC=[CH2:3].C[CH:1]=[O:2]>>CO/C=[CH:3]\[CH:1](C)[OH:2]
broken C3-H4; formed C1-C3, O2-H4
ΔE -12.3 ± 0.3 kcal/mol

CC(=O)[c:1]1cc[c:2](C)cc1.CO[CH:4]=[CH2:3]>>CO[C@H:4]1[C@:2]2(C)C=C[C@@:1](C(C)=O)(C=C2)[CH2:3]1
formed C1-C3, C2-C4
ΔE 7.2 ± 0.6 kcal/mol

C([CH2:1]C1CCC1)=[O:2].CO[CH:4]=[CH2:3]>>CO[CH:4]([O:2]/C=[CH:1]/C1CCC1)[CH3:3]
broken C1-H5; formed O2-C4, H5-C3
ΔE -11.3 ± 0.4 kcal/mol

CO[CH:3]=[CH2:2].O=[CH:1]CC1CCC1>>CO[CH:3]([C:1](=O)CC1CCC1)[CH3:2]
broken C1-H4; formed C1-C3, H4-C2
ΔE -25.7 ± 0.4 kcal/mol